Calculated barriers (gas phase, electronic energies; machine-learned potential, ±0.8 kcal/mol)

From CO/C=C\N(CCN)C(=N)O
  CO/C=C\N(CCN)C(N)=O   Ea = 30.4 kcal/mol  ([1,3] hydrogen shift)
  CO/C=C\N1CCNC1(N)O   Ea = 56.7 kcal/mol
  C=CN.CO/C=C\N=C(\N)O   Ea = 60.4 kcal/mol